Computed reactions, easiest found (gas phase, no zero-point energy; products apart)

Start: C#CC/C=C/C=C

| product | barrier (kcal/mol) | reaction energy (kcal/mol) |
|---|---|---|
| C1=CC2CC2=CC1 | 46.3 ± 0.3 | -2.1 ± 0.3 |
| C#CCC1C=CC1 | 46.5 ± 0.3 | 11.2 ± 0.3 |
| C=CC1C=CC=C1 | 66.3 ± 0.3 | -28.9 ± 0.3 |
| C=C=CC1CC1=C | 67.5 ± 0.3 | 18.9 ± 0.3 |
| C#CC=C.C=C=C | 71.2 ± 0.3 | 38.3 ± 0.3 |
| C#C/C=C/C=C\C | 71.9 ± 0.4 | -4.1 ± 0.3 |

---

Start: C=CC(Br)OC(=O)CCC(=O)O

| product | barrier (kcal/mol) | reaction energy (kcal/mol) |
|---|---|---|
| O=C(O)CCC(=O)OC/C=C/Br | 46.0 ± 0.8 | 0.1 ± 0.8 |
| C=CC(Br)OC1=CCC(O)(O)O1 | 55.3 ± 0.8 | 34.7 ± 0.8 |
| C[C@H]1O/C(=C/CC(=O)O)O[C@H]1Br | 62.9 ± 0.9 | 10.9 ± 0.8 |
| C=CC(Br)OC(=O)CC.O=C=O | 81.5 ± 0.8 | -5.3 ± 0.8 |
| O=C(O)CCC1(O)CC=C(Br)O1 | 81.5 ± 0.8 | 4.4 ± 0.8 |

---

Start: C=CC(=C)S(C)=O

| product | barrier (kcal/mol) | reaction energy (kcal/mol) |
|---|---|---|
| CS(=O)C1=CCC1 | 46.1 ± 0.5 | 10.8 ± 0.5 |
| C=CC(=C)[S+]([CH2-])O | 52.4 ± 0.5 | 32.0 ± 0.5 |
| [CH2-]/C=C1\CO[S+]1C | 64.0 ± 0.5 | 53.2 ± 0.5 |
| C#CC=C.C[SH]=O | 71.9 ± 0.5 | 44.9 ± 0.5 |
| C[S+]1OCC2C[C-]21 | 79.6 ± 0.5 | 41.0 ± 0.5 |

---

Start: C=CC(=C)S(C)(=O)=O

| product | barrier (kcal/mol) | reaction energy (kcal/mol) |
|---|---|---|
| CS(=O)(=O)C1=CCC1 | 43.9 ± 0.6 | 9.6 ± 0.6 |
| C=CC(=C)S(=C)(=O)O | 63.4 ± 0.6 | 47.4 ± 0.6 |
| C#CC=C.CS(=O)O | 66.4 ± 0.6 | 40.6 ± 0.6 |

---

Start: C=C(C)[SiH2]C(=C)SC=O

| product | barrier (kcal/mol) | reaction energy (kcal/mol) |
|---|---|---|
| C=C(C)[SiH2]C(=S)CC=O | 47.0 ± 0.6 | 6.6 ± 0.6 |
| C[C@]12CC[C@@]1(SC=O)[SiH2]2 | 69.3 ± 2.1 | 18.8 ± 0.6 |
| C=C(SC=O)[Si@H]1C[C@H]1C | 75.3 ± 2.1 | 10.2 ± 0.6 |
| C=C[SiH2]C(=C)C.O=C=S | 75.5 ± 0.7 | -8.5 ± 0.6 |

---

Start: O=C=C=C=N/C=C\O

| product | barrier (kcal/mol) | reaction energy (kcal/mol) |
|---|---|---|
| O=C=Cc1ncco1 | 39.7 ± 0.6 | -31.3 ± 0.6 |
| O=C=C=C/N=C\C=O | 45.2 ± 0.6 | 13.5 ± 0.6 |
| O=C1C#CN=CC1O | 68.5 ± 0.6 | 40.7 ± 0.6 |